Computed reactions and their energies (gas phase, electronic energies; products apart; closed-shell steps only; ±0.6 kcal/mol)

Reactant: O=C(S)C(=O)Cl
Product: O=C1SC1(O)Cl
Reaction energy: 23.7 kcal/mol

Reactant: O=C(S)C(=O)Cl
Product: O=C(Cl)C(O)=S
Reaction energy: 3.1 kcal/mol

Reactant: O=C(S)C(=O)Cl
Product: O=C(S)Cl.[C-]#[O+]
Reaction energy: 0.4 kcal/mol

* * *

Reactant: CC1=COCC(CF)O1
Product: C=CCF.CC(=O)C=O
Reaction energy: 13.9 kcal/mol

Reactant: CC1=COCC(CF)O1
Product: CC(=O)COC/C=C/F
Reaction energy: 6.4 kcal/mol

Reactant: CC1=COCC(CF)O1
Product: CC(=O)COC/C=C\F
Reaction energy: 6.1 kcal/mol

Reactant: CC1=COCC(CF)O1
Product: C/C(O)=C/OC/C=C\F
Reaction energy: 12.6 kcal/mol

Reactant: CC1=COCC(CF)O1
Product: C[C@]1(F)O[C@@H]2CO[C@H]1C2
Reaction energy: -17.6 kcal/mol